[3,3] sigmatropic shift, calculated barrier and reaction energy (gas phase, no zero-point energy; closed-shell steps only; ±3 kJ/mol)

(barrier, reaction energy; kJ/mol)
- C=C(C)[C@H](C)[C@@H](F)C#N → C/C=C(/C)CN=C=CF: 237, 156
- C=C=C(OC=C)C(F)=C=O → O=C=C(F)C#CCCC=O: 130, -81
- C/C=N\C1(Cl)CC1=S → C=C1SC(C)N=C1Cl: 74, -198
- O=CCOC#CCl → C=COC(Cl)=C=O: 142, -82
- C=NCC(C)(SN=C)C(=C)C → C=NCC/C(C)=C(/C)SN=C: 173, -5
- C/C=N/C(CO)O/C=C\O → C[C@H](/N=C\CO)[C@@H](O)C=O: 162, -37